[2+2] cycloaddition, calculated reaction energy (gas phase, no zero-point energy; relative to separate molecules; closed-shell steps only; ±0.6 kcal/mol)

(reaction energy; kcal/mol)
- O=C=C(O)S.OC=C=S → O=C1S/C(=C\O)C1(O)S: -57
- C=P(C)(C)C.CC(Cl)c1cccs1 → CC(Cl)C1=CC2CP(C)(C)(C)C2S1: 4
- C=CC(C)Cl.CC(=O)O → C[C@H](Cl)[C@@H]1CO[C@]1(C)O: 8
- C1=CC2C=C2O1.FC1=NOCN1 → F[C@]12NCON1[C@@H]1[C@H]3C=CO[C@@]132: -61
- C#CC(=O)OC.C=CN(N)OC → C#C[C@]1(OC)C[C@H](N(N)OC)O1: 2
- BO.CC(Cl)C=O → C[C@H](Cl)[C@@H]1O[BH2-][OH+]1: 4
- C=P.COC(=O)C(C)Cl → CO[C@]1([C@H](C)Cl)CPO1: -15